Isomers by computed energy, kcal/mol (electronic energies, gas phase; best shapes found)

CC1(C)C=COC=C1 < CC1(C)C/C1=C\C=O < C#CC(C)(C)CC=O < C=C1C(C=O)C1(C)C < C#CC(C)(C)/C=C/O < C=COC=C=C(C)C
0.0, 20.1 ± 0.3, 22.1 ± 0.3, 23.2 ± 0.3, 30.4 ± 0.3, 37.8 ± 0.3

---

C=CNN=S < C=C/N=N/S < C=C/N=[NH+]/[S-] < SN1CC=N1 < C=C=NNS
0.0, 0.6 ± 0.4, 8.9 ± 0.4, 14.7 ± 0.4, 15.9 ± 0.4

---

C[C@H]1CC/C(=N\O)[C@@H]1C < CC1=C(NO)CCC1C < C[C@H]1CC[C@@]2(NO2)[C@H]1C < C=C(NO)C(C)=C(C)C
0.0, 13.7 ± 0.6, 22.0 ± 0.7, 30.1 ± 0.6

---

C/N=C(\O)C(=O)C(C)N < C=N/C(O)=C(/O)C(C)N < C/N=C(\O)[C@]1(O)N[C@H]1C < C[C@H](N)[C@@]1(O)C(=O)N1C
0.0, 14.4 ± 0.6, 22.4 ± 0.6, 28.6 ± 0.6

---

CC(=O)[C@H]1CCC[C@@H]1C < C=CC(C(C)=O)C(C)C < CC(C)[C@H]1C(=O)C[C@H]1C < CC(C)C1=CCOC1C < C=C/C(=C(/C)O)C(C)C
0.0, 16.0 ± 0.4, 17.4 ± 0.4, 19.3 ± 0.4, 24.9 ± 0.4

---

C[C@@H](N)C(=N)[C@H](C)P < C[C@@H](N)[C@]1(N)P[C@H]1C < C[C@H]1N[C@]1(N)[C@H](C)P
0.0, 4.6 ± 0.6, 15.2 ± 0.6